Calculated reaction path (electronic energies, gas phase; ±0.6 kcal/mol)

C=C/N=C\C=C\C(C)C → CC(C)C1C=CN=CC1 (ring closure (ring of 6))

Reactant (Å):
C 0.2 -0.1 0.5
C 0.9 0.9 0.9
C 0.5 2.3 0.9
N -0.2 2.9 -0.0
C 0.6 -1.6 0.6
C 0.6 -2.2 -0.8
C -0.3 -2.3 1.6
C -0.6 2.3 -1.2
C -1.6 2.8 -2.0
H -0.8 0.0 0.1
H 1.9 0.7 1.3
H 0.8 2.9 1.7
H 1.6 -1.6 0.9
H 0.9 -3.3 -0.7
H -0.5 -2.2 -1.2
H 1.2 -1.7 -1.5
H -1.3 -2.3 1.2
H 0.0 -3.4 1.6
H -0.2 -1.9 2.6
H 0.0 1.5 -1.6
H -2.2 3.6 -1.6
H -1.8 2.3 -2.9

Transition state (Å), 27 kcal/mol above it:
C -0.3 0.1 0.2
C 0.2 1.0 1.2
C 0.5 2.4 1.1
N 0.9 3.0 0.0
C 0.1 -1.3 0.2
C -0.5 -2.0 -1.0
C -0.3 -2.1 1.4
C 0.8 2.4 -1.2
C -0.2 1.5 -1.5
H -1.3 0.3 -0.1
H 0.7 0.5 2.1
H 0.7 2.9 2.0
H 1.2 -1.3 0.0
H -0.2 -3.0 -1.1
H -1.6 -2.0 -1.0
H -0.3 -1.5 -2.0
H -1.3 -2.0 1.6
H 0.0 -3.1 1.4
H 0.2 -1.6 2.3
H 1.7 2.6 -1.8
H -1.2 1.8 -1.2
H -0.1 1.0 -2.5

Product (Å), at -20 kcal/mol:
C -0.6 0.3 0.1
C -0.3 1.1 1.3
C 0.6 2.0 1.3
N 1.4 2.4 0.1
C 0.2 -1.0 -0.0
C -0.3 -1.8 -1.2
C 0.1 -1.8 1.2
C 0.9 2.0 -1.0
C -0.5 1.3 -1.1
H -1.7 0.0 0.1
H -0.7 0.8 2.3
H 0.9 2.6 2.2
H 1.2 -0.7 -0.2
H 0.3 -2.7 -1.3
H -1.3 -2.1 -1.1
H -0.1 -1.3 -2.2
H -1.0 -2.1 1.4
H 0.6 -2.8 1.1
H 0.5 -1.3 2.1
H 1.4 2.2 -1.9
H -1.3 2.0 -1.0
H -0.5 0.8 -2.0

Changing bonds at start, saddle and product (Å; atoms numbered as listed): C1–C9 4.20, 2.25, 1.53


C/C=C(/Cl)N=O → C=C/C(Cl)=N\O ([1,5] hydrogen shift)

Reactant (Å):
C -0.3 1.2 0.3
C -0.7 -0.2 0.1
C 0.1 -1.2 -0.4
Cl -0.4 -2.8 -0.7
N 1.5 -1.0 -0.9
O 2.1 -0.1 -0.4
H -1.2 1.8 0.2
H 0.4 1.6 -0.5
H 0.1 1.4 1.2
H -1.7 -0.5 0.3

Transition state (Å), 20 kcal/mol above it:
C -0.3 1.1 0.4
C -0.8 -0.2 0.1
C 0.2 -1.2 -0.3
Cl -0.3 -2.8 -0.5
N 1.3 -0.9 -0.8
O 1.8 0.3 -0.6
H -1.1 1.9 0.3
H 0.7 1.1 -0.3
H 0.3 1.2 1.3
H -1.8 -0.4 -0.3

Product (Å), at -12 kcal/mol:
C -0.7 0.9 0.8
C -0.8 -0.1 -0.1
C 0.2 -1.1 -0.4
Cl -0.4 -2.7 -0.3
N 1.4 -0.9 -0.7
O 1.9 0.4 -0.8
H -1.4 1.6 0.9
H 1.1 1.0 -0.7
H 0.2 1.0 1.4
H -1.7 -0.1 -0.7

Changing bonds at start, saddle and product (Å; atoms numbered as listed): C1–H8 1.09, 1.28, 2.32; O6–H8 2.34, 1.36, 0.97


C=C(C)/C(N)=C/CC → CCC1CC(C)=C1N (ring closure (ring of 4))

Reactant (Å):
C -2.3 -0.1 -0.8
C -1.6 -0.7 0.2
C -2.1 -1.7 1.1
C -0.2 -0.3 0.4
N 0.2 -0.0 1.8
C 0.7 -0.1 -0.6
C 2.1 0.4 -0.5
C 2.3 1.8 -1.1
H -3.3 -0.5 -1.0
H -1.9 0.7 -1.4
H -3.1 -2.1 0.7
H -2.3 -1.4 2.1
H -1.5 -2.6 1.1
H -0.4 -0.6 2.4
H 1.2 -0.1 2.0
H 0.3 -0.3 -1.6
H 2.8 -0.3 -1.0
H 2.5 0.3 0.5
H 3.4 2.1 -1.0
H 2.0 1.8 -2.1
H 1.7 2.5 -0.5

Transition state (Å), 40 kcal/mol above it:
C -1.5 0.1 -0.6
C -1.2 -0.7 0.5
C -2.3 -1.5 1.3
C 0.1 -0.7 0.7
N 0.9 -0.9 1.8
C 0.7 -0.3 -0.6
C 1.9 0.6 -0.7
C 1.5 2.0 -1.4
H -2.2 -0.1 -1.3
H -1.2 1.2 -0.6
H -2.9 -2.0 0.6
H -2.9 -0.9 1.9
H -1.8 -2.2 1.9
H 0.4 -1.1 2.6
H 1.7 -1.5 1.7
H 0.4 -0.9 -1.4
H 2.6 0.1 -1.3
H 2.3 0.8 0.3
H 2.4 2.6 -1.5
H 1.1 1.8 -2.3
H 0.8 2.5 -0.8

Product (Å), at 4 kcal/mol:
C -1.1 0.2 -0.4
C -1.1 -0.7 0.8
C -2.1 -1.0 1.8
C 0.2 -1.0 0.6
N 1.2 -1.8 1.2
C 0.4 -0.2 -0.6
C 1.4 0.9 -0.6
C 1.3 1.8 -1.8
H -1.8 -0.1 -1.2
H -1.2 1.3 -0.2
H -3.0 -1.5 1.4
H -2.4 -0.1 2.4
H -1.7 -1.7 2.6
H 0.8 -2.5 1.9
H 1.8 -2.3 0.6
H 0.5 -0.8 -1.6
H 2.4 0.5 -0.5
H 1.2 1.5 0.3
H 2.0 2.7 -1.7
H 1.6 1.3 -2.7
H 0.3 2.3 -1.9

Bond lengths, start to saddle to product (Å; atoms in order): C1–C6 2.99, 2.16, 1.56